Loss of hydrogen chloride, calculated (gas phase, electronic energies; products apart, ions in contact; closed-shell steps only; from a machine-learned potential, ±3 kJ/mol)

reaction energy, barrier in kJ/mol
COC1(Cl)CC(=N)N1SS → COC1=CC(=N)N1SS.Cl: 128, 165
CC1=NCC(F)(Cl)CC1 → CC1=NC=C(F)CC1.Cl: 85, 245
C[C@@H](CP)[C@](C)(O)CCl → CCC(=O)C(C)CP.Cl: 23, 248
C=C(Cl)C(C)(N)C(=N)O → C#CC(C)(N)C(=N)O.Cl: 137, 334
C=C=C1C[C@@H](Cl)C[C@@H]1F → C=C=C1CC=CC1F.Cl: 77, 234
CC(F)(Cl)COCN → C/C(F)=C/OCN.Cl: 85, 235
ClC1N=CC(Br)=CN1 → Brc1cncnc1.Cl: -29, 49
CCC[C@@H](S[SiH2]C=N)[C@H](C)Cl → C/C=C(/CCC)S[SiH2]C=N.Cl: 73, 240
C[C@@]1(P)C[C@@H](Cl)S1 → CC1(P)C=CS1.Cl: 81, 191
CC/C(Cl)=C(/NC)OC → CC=C=C(NC)OC.Cl: 130, 287
OC[C@@H](CCl)[C@@H](O)[SiH3] → C=C(CO)C(O)[SiH3].Cl: 79, 268
C/C([O-])=C\C(=O)CCCl → C=CC(=O)/C=C(\C)[O-].Cl: 58, 205
CC/C(Cl)=C(/O)CCN → CCC(=C=O)CCN.Cl: 72, 289
C[C@@H]1C(=O)NO[C@H]1Cl → Cc1co[nH]c1=O.Cl: 30, 180